Reactions found by calculation (gas phase, electronic energies; relative to separate molecules; products in contact; machine-learned potential, ±4 kJ/mol)

C=[C:1](C#C[SH:3])[Br:2].C[N:4]1NC1CO → C=[C:1]=C=C=[S:3].C[NH+:4]1NC1CO.[Br-:2] (loss of bromide): broken C1-Br2, S3-H5; formed H5-N4; Ea = 223 kJ/mol; reaction energy 27 kJ/mol

CN1NC1C[OH:3].SC#C[C:2](Br)=[CH2:1] → CN1N[C@H]1C[O:3][C@:2](Br)(C#CS)[CH3:1] (addition): broken O3-H4; formed C1-H4, C2-O3; Ea = 247 kJ/mol; reaction energy -46 kJ/mol